Computed reactions, easiest found (gas phase, no zero-point energy; products apart; ±3 kJ/mol)

# CNC/C(=C\O)C(C)N

| product | reaction energy (kJ/mol) | barrier (kJ/mol) | kind |
|---|---|---|---|
| C=C(C=O)C(C)N.CN | 54 | 137 | loss of methylamine |
| C=C/C(=C/O)CNC.N | 54 | 342 | loss of ammonia |